Lowest calculated barriers found (electronic energies, gas phase; relative to separate molecules; products in contact; closed-shell steps only; machine-learned potential, ±0.5 kcal/mol)

**ClCC1CO1.NN**
  NNC(CO)CCl   Ea = 45.4 kcal/mol, ΔE -32.5 kcal/mol
  NNCC(O)CCl   Ea = 46.2 kcal/mol, ΔE -35.3 kcal/mol
  N[NH2+]CC1CO1.[Cl-]   Ea = 52.8 kcal/mol, ΔE -11.0 kcal/mol  (substitution at carbon)